Computed reactant, transition state and product (electronic energies, gas phase; ±0.04 eV)

C#CCC1=CC1c1ccc(C#N)cc1 → C#CCC#CCc1ccc(C#N)cc1

23
reactant, positions in Å
C -0.30 -0.76 2.43
C -1.29 -0.57 1.62
C -0.15 0.39 1.46
C -2.60 -0.96 1.05
C -3.52 0.18 0.94
C -4.26 1.12 0.85
C 0.76 0.30 0.29
C 1.05 -0.93 -0.32
C 1.89 -0.99 -1.43
C 2.45 0.18 -1.94
C 3.32 0.11 -3.08
N 4.03 0.06 -4.00
C 2.17 1.41 -1.34
C 1.33 1.46 -0.24
H 0.19 -1.32 3.21
H -0.27 1.40 1.84
H -2.44 -1.38 0.06
H -3.05 -1.74 1.66
H -4.92 1.95 0.75
H 0.62 -1.84 0.07
H 2.11 -1.94 -1.90
H 2.61 2.31 -1.74
H 1.11 2.41 0.22

23
transition state, 2.48 eV above the reactant
C -0.83 -0.26 1.72
C -1.55 -1.29 1.77
C -0.00 0.83 1.29
C -2.85 -1.91 1.41
C -3.90 -0.91 1.20
C -4.76 -0.07 1.06
C 0.93 0.71 0.20
C 1.04 -0.46 -0.56
C 1.91 -0.53 -1.63
C 2.68 0.59 -1.98
C 3.58 0.53 -3.09
N 4.30 0.48 -3.99
C 2.57 1.77 -1.23
C 1.72 1.82 -0.15
H 0.04 -0.26 2.51
H 0.06 1.68 1.95
H -2.69 -2.48 0.49
H -3.16 -2.63 2.16
H -5.51 0.66 0.93
H 0.45 -1.33 -0.29
H 2.01 -1.44 -2.21
H 3.17 2.63 -1.50
H 1.64 2.73 0.43

23
product, -0.64 eV relative to the reactant
C -0.94 -0.21 1.46
C -1.95 -0.87 1.36
C 0.28 0.58 1.58
C -3.19 -1.64 1.24
C -4.37 -0.78 1.06
C -5.34 -0.09 0.92
C 1.16 0.54 0.34
C 1.25 -0.60 -0.44
C 2.09 -0.64 -1.54
C 2.85 0.48 -1.87
C 3.71 0.46 -3.02
N 4.40 0.43 -3.95
C 2.76 1.64 -1.10
C 1.92 1.66 0.01
H 0.86 0.23 2.43
H 0.01 1.62 1.79
H -3.11 -2.31 0.38
H -3.32 -2.26 2.12
H -6.19 0.54 0.80
H 0.65 -1.47 -0.19
H 2.16 -1.53 -2.15
H 3.34 2.51 -1.36
H 1.85 2.56 0.61

Changing bonds at start, saddle and product (Å; atoms numbered as listed): C1–H15 1.07, 1.18, 2.09; C2–C3 1.50, 2.67, 2.67; C3–H15 2.46, 1.64, 1.09